Calculated barriers (electronic energies, gas phase; closed-shell steps only)

CC(=[CH2:1])[C:2](N)(O)[N:3]=O → C/C([CH2:1][N:3]=O)=[C:2](/N)O ([1,3] shift of a group): broken C2–N3; formed C1–N3; barrier 102 ± 2 kJ/mol

C=C(C)[C:1](N)([OH:2])[N:3]=O → C=C(C)[C:1](N)=[O:2].O=[NH:3] (fragmentation): broken C1–N3, O2–H4; formed N3–H4; barrier 140 ± 9 kJ/mol

C=C(C)[C:1](N=O)([NH2:2])[OH:3] → C=C(C)[C:1](N=O)=[NH:2].[OH2:3] (loss of water): broken C1–O3, N2–H4; formed O3–H4; barrier 246 ± 2 kJ/mol

---

O=[C:1]([O:2][F:3])[C:4](=O)N(F)Cl → O=[C:1]=[O:2].O=[C:4]=[N+](F)Cl.[F-:3] (fragmentation): broken C1–C4, O2–F3; barrier 88 ± 9 kJ/mol

O=[C:1]([O:2]F)[C:3](=O)N(F)Cl → O=[C:3](N(F)Cl)[O:2]F.[O+]#[C-:1] (loss of carbon monoxide): broken C1–O2, C1–C3; formed O2–C3; barrier 205 ± 3 kJ/mol

---

Cl[C@@:1]12C[C@@H]([CH2:2][O:3]1)[S:4]2 → Cl[C:1](CC1[CH2:2][S:4]1)=[O:3] (rearrangement): broken C1–S4, C2–O3; formed C2–S4; barrier 148 ± 2 kJ/mol

Cl[C@:1]12OC[C@H:3]([CH2:2]1)[S:4]2 → Cl[C:1](OC[CH:3]=[S:4])=[CH2:2] (rearrangement): broken C1–S4, C2–C3; barrier 156 ± 3 kJ/mol

Cl[C@:1]12OC[C@H:3]([CH2:2]1)[S:4]2 → Cl[C:1](OC[CH:3]=[CH2:2])=[S:4] (rearrangement): broken C1–C2, C3–S4; barrier 216 ± 9 kJ/mol

Cl[C@]12OC[C@H:2]([CH2:1]1)[S:3]2 → Cl[C@]12OC[CH2:2][C@H:1]1[S:3]2 (rearrangement): broken C1–H4, C2–S3; formed C1–S3, C2–H4; barrier 261 ± 2 kJ/mol

---

C[C@H:1]1[C@H]2CC[C@@H:2]1[S:3]C2=O → C[C:1]1=[CH:2]CCC1C(=O)[SH:3] (rearrangement): broken C1–H4, C2–S3; formed S3–H4; barrier 299 ± 9 kJ/mol

C[C@H]1[C@H]2C[CH2:2][C@@H:1]1[S:3]C2=O → C[C@H]1[C@H](C(=O)[SH:3])C[CH:2]=[CH:1]1 (rearrangement): broken C1–S3, C2–H4; formed S3–H4; barrier 304 ± 3 kJ/mol

C[C@@H:1]1[C@@H]2C[CH2:2][C@H:3]1C(=O)S2 → C[CH2:1]C1C[CH:2]=[CH:3]C(=O)S1 (rearrangement): broken C1–C3, C2–H4; formed C1–H4; barrier 337 ± 9 kJ/mol

C[C@@H]1[C@@H]2CC[C@H:1]1C(=[O:2])S2 → C[C@@H]1[C@@H]2CC[C:1]1=C([OH:2])S2 ([1,3] hydrogen shift): broken C1–H3; formed O2–H3; barrier 339 ± 3 kJ/mol

C[C@H]1[C@H]2C[CH2:2][C@@H:1]1[S:4]C2=[O:3] → C[C@H]1[C@H](C([OH:3])=[S:4])C[CH:2]=[CH:1]1 (rearrangement): broken C1–S4, C2–H5; formed O3–H5; barrier 341 ± 9 kJ/mol

---

CCS[C@H:1]1[O:2][CH2:3][C@@H:4]1C → CCS[CH:1]=[O:2].C[CH:4]=[CH2:3] (retro-[2+2] cycloaddition): broken C1–C4, O2–C3; barrier 256 ± 2 kJ/mol

CCS[C@H:1]1[O:2]C[C@@H:3]1C → CCS/[CH:1]=[C:3](\C)C[OH:2] (rearrangement): broken C1–O2, C3–H4; formed O2–H4; barrier 361 ± 2 kJ/mol

---

CN1CO[C@H]([BH2:1])[C@:2]1(N)[CH3:3] → CN1COC([BH2-:1][CH3:3])[C:2]1=[NH2+] ([1,3] shift of a group): broken C2–C3; formed B1–C3; barrier 152 ± 3 kJ/mol

CN1CO[C@H]([BH2:1])[C@@]1(C)[NH2:2] → CN1CO[C@H]2[C@@]1(C)[NH:2][BH:1]2.[H:3][H:4] (loss of hydrogen): broken B1–H3, N2–H4; formed B1–N2, H3–H4; barrier 277 ± 3 kJ/mol

C[C@@:4]1([NH2:5])[C@@H]([BH2:1])OC[N:2]1[CH3:3] → C[C@:4]1([NH3+:5])[C@H](OC[N:2]=[CH2:3])[BH2-:1]1 (rearrangement): broken N2–C4, C3–H6; formed B1–C4, N5–H6; barrier 289 ± 3 kJ/mol

B[C@H]1OC[N:1](C)[C@:2]1(C)[NH2:3] → BC(OC[NH:1]C)[C:2](C)=[NH:3] (rearrangement): broken N1–C2, N3–H4; formed N1–H4; barrier 311 ± 3 kJ/mol